Isomers, calculated energies in kcal/mol (electronic energies, gas phase; best shapes found; from a machine-learned potential)

C/C=C(\C=O)S(C)=O < CSOC/C=C/C=O < C=CC(C=O)S(C)=O < C=C[CH-][S+](C)OC=O < C=C/C(=C\[O-])[S+](C)O < C[S+]1OCC/C1=C/[O-] < C=CC1C(O)O[S+]1[CH2-] < C=CC(C=O)[S+]([CH2-])O
0.0, 6.2 ± 0.6, 6.3 ± 0.6, 13.9 ± 0.6, 18.1 ± 0.6, 19.8 ± 0.6, 31.7 ± 0.6, 34.5 ± 0.6

---

C=C=CC(=N)C(C)F < CC#CC(=N)C(C)F < CC#C/C(N)=C(\C)F < C=C=C=C(N)C(C)F < C=C=C1C[C@@H](F)[C@H]1N
0.0, 0.2 ± 0.6, 0.4 ± 0.6, 10.5 ± 0.6, 15.5 ± 0.6

---

O=CCC=C=C=C=S < [S-]C#CC1CC=C=[O+]1 < S=C=C1C2=CCC1O2
0.0, 60.0 ± 2.1, 79.4 ± 2.1

---

CN(C=O)CO < CNC(O)C=O < C=NC(O)CO < CN1[C@@H](O)[C@@H]1O
0.0, 14.0 ± 0.4, 20.6 ± 0.4, 35.9 ± 0.4

---

C=C1CC[NH+](CN)C1 < C=C(C)C1CNC[NH2+]1 < C=C(C)C/C=[NH+]\CN < C=C(C)/C=C/[NH2+]CN < C=C(C)C/C=N\C[NH3+]
0.0, 7.6 ± 0.6, 9.9 ± 0.6, 13.4 ± 0.6, 16.5 ± 0.6

---

C=C1NCC1(C)C(N)=O < C=C1NCC1(C)C(=N)O < C#CNC/C(C)=C(/N)O
0.0, 12.6 ± 0.6, 39.7 ± 0.6